[1,3] shift of a group, calculated barrier and reaction energy (electronic energies, gas phase; closed-shell steps only; from a machine-learned potential)

(barrier, reaction energy; kcal/mol)
CC1(N)O/C1=N/CCl | CC1(N)C(=O)N1CCl | 11.9 ± 0.6 | +2.6 ± 0.6
O=CC1=C[C@@H]2C[C@]12Br | O=C[C@@]12C=C[C@]1(Br)C2 | 27.5 ± 0.6 | +0.1 ± 0.6
CC/C=C(/NN)SC=O | CCC(C=O)C(=S)NN | 29.9 ± 0.6 | -14.7 ± 0.6
CCN(C#CCCl)NC | C=C=C(Cl)N(CC)NC | 30.6 ± 0.7 | -3.0 ± 0.6
CC(C)=C(C)C(O)(O)SN | CC(=C(O)O)C(C)(C)SN | 35.3 ± 0.7 | -4.0 ± 0.7
C=C(C)SC1=NCCCO1 | C=C(C)N1CCCOC1=S | 48.0 ± 0.7 | -3.6 ± 0.7
C#CN(O)COC | COCN=C=CO | 50.0 ± 2.1 | -42.8 ± 0.5
C=C[C@H]1C[C@@H](N)C1 | NC1CC=CCC1 | 55.5 ± 2.1 | -24.8 ± 0.5
NC(N)(O)C1CP1 | NC1(O)[CH-]CP[NH2+]1 | 59.5 ± 2.1 | +46.4 ± 0.5
COC1C=C(C)C(C)(C)S1 | CO/C=C\C1(C)SC1(C)C | 62.4 ± 2.1 | +17.2 ± 0.7
C/C=C(\F)C#CF | CC=C=C=C(F)F | 62.9 ± 0.5 | -7.0 ± 0.5
C=C=C(F)C(O)S | OC(S)C#CCF | 65.9 ± 0.5 | +2.1 ± 0.5
C=C1OC(=N)C1(F)F | N=C1OC(CF)=C1F | 86.7 ± 0.6 | +20.7 ± 0.6